Computed reactions, easiest found (gas phase, no zero-point energy; products apart; closed-shell steps only)

{"reactant": "C=CC1C(=O)C1=C=S", "reactions_kcal_mol": [{"product": "C=CC=C=C=S.[C-]#[O+]", "reaction_energy": -15, "barrier": 21, "error": 1, "type": "retro-[2+1] cycloaddition"}, {"product": "S=C=C=C1C=CCO1", "reaction_energy": -26, "barrier": 25, "error": 2, "type": "[3,3] sigmatropic shift"}, {"product": "C=CC(=C=O)C=C=S", "reaction_energy": -21, "barrier": 51, "error": 1}]}

{"reactant": "N#CC(=C=O)C1(N)CSC1", "reactions_kcal_mol": [{"product": "N#C[C@@]12C[C@]1(N)CSC2=O", "reaction_energy": -23, "barrier": 44, "error": 2}, {"product": "N#CC1C(=O)NC12CSC2", "reaction_energy": -15, "barrier": 64, "error": 1}, {"product": "N=C1NC2(CSC2)C1=C=O", "reaction_energy": 15, "barrier": 93, "error": 1}]}

{"reactant": "C=C=C1PC(C)(N)C=C1C", "reactions_kcal_mol": [{"product": "C=C=C1P=C(C)C=C1C.N", "reaction_energy": 3, "barrier": 43, "error": 1, "type": "loss of ammonia"}]}

{"reactant": "C[SiH2]/C=C(\\C)C(C)CO", "reactions_kcal_mol": [{"product": "C/C=C(\\C)C[SiH2]C.C=O", "reaction_energy": 20, "barrier": 43, "error": 1, "type": "loss of formaldehyde"}, {"product": "C[SiH2]C[C@@]1(C)OC[C@@H]1C", "reaction_energy": 6, "barrier": 64, "error": 1}, {"product": "C[SiH2]C[C@@]1(C)OC[C@H]1C", "reaction_energy": 6, "barrier": 65, "error": 1}, {"product": "C[SiH2][C@@H]1OC[C@H](C)[C@H]1C", "reaction_energy": -5, "barrier": 79, "error": 1}, {"product": "C.C=C(C=[SiH2])C(C)CO", "reaction_energy": 48, "barrier": 82, "error": 1, "type": "loss of methane"}, {"product": "C=C(C)C(C)CO[SiH2]C", "reaction_energy": -22, "barrier": 83, "error": 1}]}

{"reactant": "CCC1COC=C1N", "reactions_kcal_mol": [{"product": "CC[C@@H]1C[C@]1(N)C=O", "reaction_energy": 3, "barrier": 51, "error": 2, "type": "[1,3] shift of a group"}, {"product": "CC[C@@H]1CO[C][C@H]1N", "reaction_energy": 40, "barrier": 61, "error": 1, "type": "[1,2] hydrogen shift"}, {"product": "C=C.NC1=CCOC1", "reaction_energy": 27, "barrier": 62, "error": 1, "type": "loss of ethylene"}, {"product": "CC/C(C)=C(\\N)C=O", "reaction_energy": -9, "barrier": 67, "error": 1}, {"product": "CCC1COCC1=N", "reaction_energy": -3, "barrier": 73, "error": 1, "type": "[1,3] hydrogen shift"}, {"product": "CCC/C=C(/N)C=O", "reaction_energy": -6, "barrier": 76, "error": 1}, {"product": "CCCCOC=C=N", "reaction_energy": 28, "barrier": 107, "error": 1}]}

{"reactant": "CO/C(=C/N)CC=N", "reactions_kcal_mol": [{"product": "CO[C@@]1(C=N)C[C@@H]1N", "reaction_energy": 10, "barrier": 26, "error": 1}, {"product": "COC(C=N)/C=C\\N", "reaction_energy": 1, "barrier": 62, "error": 1}, {"product": "COC(C=N)CC=N", "reaction_energy": 2, "barrier": 71, "error": 1, "type": "[1,3] hydrogen shift"}]}

{"reactant": "CSC1CCCN1C", "reactions_kcal_mol": [{"product": "CS[C-]1CCC[NH+]1C", "reaction_energy": 48, "barrier": 76, "error": 1, "type": "[1,2] hydrogen shift"}]}

{"reactant": "CC#CC(C)(Cl)N(C)C", "reactions_kcal_mol": [{"product": "C=C=C=C(C)N(C)C.Cl", "reaction_energy": 24, "barrier": 31, "error": 1, "type": "loss of hydrogen chloride"}, {"product": "C=NC.CC=C=C(C)Cl", "reaction_energy": 20, "barrier": 51, "error": 1}, {"product": "C=C=[C-]C(C)(Cl)[NH+](C)C", "reaction_energy": 56, "barrier": 65, "error": 1, "type": "[1,5] hydrogen shift"}, {"product": "CC1=C(N(C)C)C1(C)Cl", "reaction_energy": 8, "barrier": 85, "error": 2}]}